Calculated relative energies of isomers, kJ/mol (gas phase, electronic energies; best shapes found; ±2 kJ/mol)

isomer,energy
C[C@H]1CC(=N)[C@]1(C)[C@H](C)C=O,0
C=C[C@](C)(C(=C)N)[C@H](C)C=O,25
C=C(N)/C(C)=C/CO/C=C\C,76

---

isomer,energy
CO[Si](C)(C)/C=C/Cl,0
CO[Si@@]1(C)C[C@@H](Cl)C1,14
CO[Si@]1(C)C[C@@H]1CCl,97
C=[Si](CCCCl)OC,145
C=[Si](OC)C(C)CCl,153

---

isomer,energy
C=[N+](N)C(OC)C(=O)[O-],0
COC1C(=O)ONN1C,23
COC(C=O)N(C)N=O,47
COC1C(=O)[NH+]([O-])N1C,195

---

isomer,energy
C[C@H]1NCN[C@H](C)C1O,0
C[C@@H](N)[C@H]1OCN[C@@H]1C,14
C=N[C@H](C)[C@H](O)[C@@H](C)N,54

---

isomer,energy
C=C(C(C)=O)C(=O)Cl,0
CC(=O)C(=C=O)CCl,14
O=C(Cl)C1CCC1=O,14
C=C(O)C(=C)C(=O)Cl,41
C=C(Cl)C(=O)C(C)=O,46
CC1(C(=O)Cl)CC1=O,90
CC(=O)C1(Cl)CC1=O,127

---

isomer,energy
CC1CCOP1N,0
CCCCOP=N,56
CC(CC=O)PN,113
CC(CCO)P=N,152